Calculated reactions, lowest barriers found (gas phase, electronic energies; reactants and products apart; closed-shell steps only)

product, barrier, reaction energy (kcal/mol)

Start: C[C@@H](O)[C@@H](O)[C@H](F)CF
CC(O)/C(O)=C\CF.F	67.2 ± 0.6	10.9 ± 0.6  (loss of hydrogen fluoride)
C=C(F)[C@H](O)[C@@H](C)O.F	68.4 ± 0.6	13.2 ± 0.6  (loss of hydrogen fluoride)
C=C[C@@H](O)[C@H](F)CF.O	75.1 ± 0.6	18.6 ± 0.6  (loss of water)
C/C=C(\O)C(F)CF.O	75.3 ± 0.6	12.1 ± 0.6  (loss of water)
CC(O)/C=C(/F)CF.O	80.8 ± 0.6	18.1 ± 0.6  (loss of water)
C.O=C[C@@H](O)[C@H](F)CF	91.0 ± 0.6	14.5 ± 0.6  (loss of methane)
C[C@@H](O)[C@@H](O)CC(F)F	100.6 ± 0.7	-7.7 ± 0.6

---

Start: CC1(CCl)SCCC/C1=C/Cl
C/C(CCl)=C(/CCl)CCC=S	56.3 ± 0.8	15.4 ± 0.8
C/C(CCl)=C(\CCl)CCC=S	59.8 ± 0.8	16.3 ± 0.8
C=C(CCl)/C(=C\Cl)CCCS	65.7 ± 2.1	18.0 ± 0.8
C=CC/C(=C/Cl)C(C)(S)CCl	84.9 ± 2.2	22.0 ± 0.8

---

Start: CC=C=N/C(Br)=C/C
C/C=C1\N=C(Br)C1C	36.3 ± 0.6	-4.0 ± 0.6  (ring closure (ring of 4))
C[C@@H]1C#[N+][C-](Br)[C@H]1C	53.8 ± 0.6	37.1 ± 2.1  (ring closure (ring of 5))
CC#C/N=C(/Br)CC	56.4 ± 0.6	5.9 ± 0.6  ([1,5] hydrogen shift)
CC#CBr.CCC#N	59.5 ± 0.6	13.6 ± 0.6
Br.CC#CN=C=CC	61.2 ± 0.6	38.3 ± 0.6  (loss of hydrogen bromide)
C=C[C]/N=C(/Br)CC	63.0 ± 0.6	24.6 ± 0.6  ([1,6] hydrogen shift)
C=CC1(Br)N=C1CC	72.9 ± 0.6	7.8 ± 0.6

---

Start: CCC12CC=C1S2
CC[C@@]12C[C@@H]1C2=S	3.9 ± 0.5	-41.1 ± 0.5  ([1,3] shift of a group)
C=CC1=C(CC)S1	23.8 ± 0.5	-38.9 ± 0.6  (ring opening)

---

Start: O=C(O)C1=CN(O)O1.OC1CS1
O=C(O)[C@@]1(O[C@@H]2CS2)CN(O)O1	39.4 ± 0.8	-26.1 ± 0.8  (addition)

---

Start: N[C@@H]1S[C@@H]2N[C@H]12
N/C=C\NC=S	26.4 ± 0.4	-26.5 ± 0.4
N[C@H](S)[C@@H]1C=N1	48.5 ± 0.4	9.1 ± 0.4
N=CSC1[CH-][NH2+]1	64.0 ± 0.4	47.7 ± 0.4

---

Start: BC(C)(N)C(=C)COC
[BH3-]CC(=[NH2+])C(=C)COC	24.9 ± 0.6	6.3 ± 0.6

---

Start: CC1=C(F)CC1(C)O
C=C(F)/C(C)=C(\C)O	31.3 ± 0.6	-6.8 ± 0.6  (ring opening)
C=C1CC(F)=C1C.O	70.5 ± 0.6	16.2 ± 0.6  (loss of water)
C/C=C(\F)CC(C)=O	70.6 ± 0.6	-16.6 ± 0.6
C[C@@]12C[C@@H](F)[C@]1(C)O2	78.8 ± 0.6	10.0 ± 0.6
CC1=CC(F)=C1C.O	78.8 ± 0.6	50.9 ± 0.6  (loss of water)

---

Start: C=C1C/C1=C(\F)N=O
FC1=NOCC2=C1C2	18.8 ± 0.7	-1.7 ± 0.6  (ring closure (ring of 6))

---

Start: CC(=O)[C@@]1([C@H](C)Br)CCN1Br
CC(=O)Br.CC(Br)C1=NCC1	46.9 ± 0.8	-5.5 ± 0.8
Br.C=CC1(C(C)=O)CCN1Br	57.0 ± 0.8	23.2 ± 0.8  (loss of hydrogen bromide)
CC(=O)[C@@]1(Br)[C@@H](C)CCN1Br	63.8 ± 0.8	-17.0 ± 0.8
C[C@H](Br)[C@]12C[C@H](Br)N1[C@@]2(C)O	65.0 ± 0.9	0.1 ± 0.8

---

Start: N#CCN1CCCO1
N#C/C=N\CCCO	51.8 ± 0.6	-24.7 ± 0.6
C1=NOCC1.C=C=N	61.3 ± 0.6	28.4 ± 0.6
C=NCCCOC#N	61.5 ± 0.6	-11.8 ± 0.6
N#C/C=[NH+]\CCC[O-]	68.1 ± 0.6	20.7 ± 0.6
C=CCN(O)CC#N	80.8 ± 2.1	9.1 ± 0.6

---

Start: Nc1ccc(N2CCCO2)cc1
NC1=CC2OCCCN=C2C=C1	40.0 ± 2.2	-8.1 ± 0.8  ([1,3] shift of a group)
NC1=CC/C(=N/CCC=O)C=C1	58.1 ± 0.9	-7.8 ± 0.8